Isomers, calculated energies in kJ/mol (electronic energies, gas phase; best shapes found; ±3 kJ/mol)

isomer,energy
CC1=NCC12COC(C)=C2C,0
C/C=C(\C)C1(C=O)CN=C1C,32
C=C=NCC1=C(C)C(C)OC1,50
CO/C(C)=C(/C)C1=CN=C1C,216